Calculated reactions, lowest barriers found (electronic energies, gas phase; reactants and products apart; closed-shell steps only)

Start: C/N=C(/C=C=C(C)N)CC=O
* C/N=C(\C=C/O)/C=C/C(C)=N, barrier 35.6 ± 0.8 kcal/mol; energy change -10.9 ± 0.8 kcal/mol
* C=N[C@]1(C=C=C(C)N)C[C@@H]1O, barrier 49.0 ± 0.8 kcal/mol; energy change 21.1 ± 0.8 kcal/mol
* C/C(N)=C1\C=C2CC(O1)N2C, barrier 67.1 ± 0.8 kcal/mol; energy change 49.5 ± 0.8 kcal/mol
Start: CN(C)C(=N)F.CNC(F)N=S
* CNC(F)NS/N=C(\F)N(C)C, barrier 17.9 ± 0.8 kcal/mol; energy change -29.9 ± 0.8 kcal/mol
* CN/C(F)=N/SC(N)(F)N(C)C, barrier 20.6 ± 0.8 kcal/mol; energy change -37.7 ± 0.8 kcal/mol
Start: CC1(F)CCNN1S
* CC1(F)CC[NH2+]N1[S-], barrier 31.9 ± 0.6 kcal/mol; energy change 19.4 ± 0.6 kcal/mol
* C=C(F)CCNNS, barrier 76.2 ± 0.6 kcal/mol; energy change 22.3 ± 0.6 kcal/mol
* C[C@H]1[C@@H](F)CNN1S, barrier 78.9 ± 0.6 kcal/mol; energy change 8.5 ± 0.6 kcal/mol
Start: C#C/C(=C\C)C(=C)ONCC
* C#C/C(=C\C)C(C)=O.CC=N, barrier 26.7 ± 0.8 kcal/mol; energy change -34.4 ± 0.8 kcal/mol
Start: CN(C)CCN=O
* CN(C)C/C=N\O, barrier 42.4 ± 0.5 kcal/mol; energy change -15.8 ± 0.5 kcal/mol
* C[N+](C)=CCN[O-], barrier 43.8 ± 0.5 kcal/mol; energy change 20.2 ± 2.1 kcal/mol
* CN(C)C/C=N/O, barrier 59.5 ± 0.5 kcal/mol; energy change -16.2 ± 0.5 kcal/mol
* C=C.CN(C)N=O, barrier 61.3 ± 0.5 kcal/mol; energy change 9.1 ± 0.5 kcal/mol
Start: FCBCc1ccccc1
* F[C@H]1BCC2=CCC=C[C@H]21, barrier 79.0 ± 2.1 kcal/mol; energy change 23.8 ± 0.7 kcal/mol
* C=C1C=CC(BCF)C=C1, barrier 79.7 ± 0.8 kcal/mol; energy change 28.3 ± 0.7 kcal/mol
* FCB1CC12C=CCC=C2, barrier 81.6 ± 0.8 kcal/mol; energy change 46.3 ± 0.7 kcal/mol